Calculated relative energies of isomers, kcal/mol (electronic energies, gas phase; best shapes found; machine-learned potential, ±0.6 kcal/mol)

isomer,energy
CC(=O)CC(=O)O/N=C/C(F)F,0.0
O=CCCC(=O)O/N=C/C(F)F,3.1
O=C(/C=C/CO)O/N=C/C(F)F,15.1
O=C(CC1CO1)O/N=C/C(F)F,27.5
C=C(OCC=O)O/N=C/C(F)F,39.0
O/C(=C/C1CO1)O/N=C/C(F)F,48.4

isomer,energy
CC1(F)CCCBN1,0.0
CC1(CF)CCBN1,11.5
C/C(=C/CBN)CF,22.6
C/C(=C\F)CCBN,24.4
CC(CF)CCB=N,26.6
CCB/N=C(\C)CF,33.7
CCB/N=C(/C)CF,33.7
B=NC(C)(CC)CF,35.3

isomer,energy
N=C1C[C@@]2(O)NSC[C@H]2O1,0.0
N#CC[C@@]1(O)NSC[C@H]1O,4.2
N#CCC(=O)C(O)CSN,11.4
N#C/C=C(\O)C(O)CSN,15.3

isomer,energy
CC1SC=C1N(C)C,0.0
C/C=C(\C=S)N(C)C,2.1
C=CC1(N(C)C)CS1,2.4
C=C/C(=C\S)N(C)C,2.8

isomer,energy
O=C(O)CC(=O)O/N=C\Cl,0.0
O=C(O)/C=C(\O)O/N=C\Cl,5.3
O=C1CC(=O)OC(Cl)NO1,12.7

isomer,energy
C#CC(=N)C(C)O,0.0
C#CC(C)(N)C=O,1.1
C#CC(N)(O)C=C,10.1
CC1OC=C=C1N,14.5
C#C[C@@]1(N)O[C@H]1C,15.8
C=C=C(N)OC=C,15.9